Loss of hydrogen sulfide, calculated barrier and reaction energy (gas phase, electronic energies; products apart; closed-shell steps only; machine-learned potential)

barrier, reaction energy in kJ/mol
CN1C=CC(O)(S)C(=O)N1 | Cn1ccc(=O)c(=O)[nH]1.S | 140 ± 3 | 33 ± 3
C[Si@H]1CCC(=C=N)[C@@]1(C)S | CC1=C(C#N)CC[SiH]1C.S | 162 ± 3 | -48 ± 3
CC(=O)N1CCCC1(O)S | CC(=O)N1CCCC1=O.S | 170 ± 3 | -4 ± 3
NC1(S)CCC(=O)N=C1O | N=C1CCC(=O)N=C1O.S | 179 ± 3 | 61 ± 3
O=NCCNCS | C=NCCN=O.S | 180 ± 2 | 72 ± 2
SC1CCC2=CNCB21 | C1=CB2CNC=C2C1.S | 249 ± 3 | 67 ± 3
CCC(C)(S)C1CC1 | C=C(CC)C1CC1.S | 255 ± 3 | 85 ± 2
CC(S)COC(C)(O)O | C/C=C/OC(C)(O)O.S | 294 ± 3 | 90 ± 3
CSCC(C)CS | C=C(C)CSC.S | 308 ± 2 | 75 ± 2
C[C@H]1NC[C@]1(C)S | C=C1CNC1C.S | 313 ± 2 | 106 ± 2
CCOCSCCS | C=CSCOCC.S | 326 ± 2 | 94 ± 2
P/C=C/S | C#CP.S | 347 ± 1 | 135 ± 1